Lowest calculated barriers found (gas phase, no zero-point energy; products apart)

From CC/N=N/C(C)COC[SiH3]

| product | barrier (eV) | reaction energy (eV) |
|---|---|---|
| CCNN1[SiH2]COCC1C | 2.18 ± 0.09 | -1.06 ± 0.03 |
| CC/N=N/C(C)CO[SiH2]C | 2.73 ± 0.03 | -2.04 ± 0.03 |
| C/C=N/NC(C)COC[SiH3] | 2.92 ± 0.03 | -0.01 ± 0.03 |
| CCN/N=C(/C)COC[SiH3] | 2.99 ± 0.03 | -0.10 ± 0.03 |
| CCCOC[SiH2]/N=N\CC | 3.44 ± 0.03 | -0.12 ± 0.03 |
| C1O[SiH2]1.CC/N=N/C(C)C | 4.18 ± 0.03 | 0.04 ± 0.03 |

---

From C=C(C)/C=C/NC(C)C

| product | barrier (eV) | reaction energy (eV) |
|---|---|---|
| CC1=CC(NC(C)C)C1 | 1.73 ± 0.03 | 0.64 ± 0.03 |
| CC(C)=CC1NC1(C)C | 4.18 ± 0.03 | 0.39 ± 0.03 |

---

From CC(S)(CCl)OCO

| product | barrier (eV) | reaction energy (eV) |
|---|---|---|
| CC(=S)CCl.OCO | 1.65 ± 0.02 | 0.55 ± 0.03 |
| C=O.CC(O)(S)CCl | 2.11 ± 0.02 | 0.65 ± 0.02 |
| C/C(=C\Cl)OCO.S | 2.58 ± 0.03 | 0.88 ± 0.03 |
| C=C(S)CCl.OCO | 2.88 ± 0.02 | 0.68 ± 0.02 |
| CC(=S)OCO.CCl | 3.66 ± 0.03 | 0.22 ± 0.02 |

---

From C=C(Cl)C1(N)CO1

| product | barrier (eV) | reaction energy (eV) |
|---|---|---|
| C=C(Cl)C(=N)CO | 1.24 ± 0.02 | -0.75 ± 0.02 |
| C=C(Cl)C(=[NH2+])C[O-] | 1.26 ± 0.02 | 1.21 ± 0.02 |
| NC1=C(Cl)CCO1 | 2.07 ± 0.02 | -1.08 ± 0.02 |
| C/C(Cl)=C(/N)C=O | 2.33 ± 0.09 | -1.29 ± 0.02 |
| C=C(Cl)C(=N)OC | 2.81 ± 0.02 | -0.78 ± 0.02 |
| C#CC1(N)CO1.Cl | 3.10 ± 0.02 | 1.41 ± 0.02 |
| C[C@@]1(Cl)N[C@]12CO2 | 3.29 ± 0.02 | 0.80 ± 0.02 |